Calculated start, saddle point and product (gas phase, no zero-point energy; from a machine-learned potential, ±2 kcal/mol)

C=C=CNCC(N=S)SC=O → C=C=CNC/C=N/SOC=S ([3,3] sigmatropic shift)

19
reactant, positions in Å
C 0.76 -1.45 3.48
C -0.13 -1.54 2.53
C -1.00 -1.69 1.55
N -0.96 -1.03 0.31
C -0.02 0.06 0.22
C 0.00 0.59 -1.21
N -1.31 1.16 -1.52
S -2.05 0.56 -2.78
S 1.18 1.97 -1.26
C 1.41 2.10 -3.00
O 0.90 1.40 -3.83
H 1.66 -2.06 3.48
H 0.63 -0.76 4.31
H -1.80 -2.41 1.66
H -1.89 -0.76 0.02
H -0.25 0.88 0.91
H 0.97 -0.32 0.46
H 0.31 -0.17 -1.93
H 2.09 2.93 -3.25

19
transition state, 22.1 kcal/mol above the reactant
C 0.78 -0.77 3.71
C -0.20 -0.92 2.86
C -1.19 -1.14 2.02
N -1.15 -0.91 0.63
C -0.04 -0.12 0.14
C -0.08 -0.21 -1.36
N -1.06 0.50 -1.95
S -0.97 0.36 -3.58
S 1.82 0.88 -1.87
C 1.24 1.80 -3.13
O 0.23 1.62 -3.91
H 1.52 -1.55 3.86
H 0.90 0.14 4.29
H -2.11 -1.58 2.37
H -2.03 -0.57 0.27
H -0.08 0.93 0.46
H 0.89 -0.55 0.52
H 0.25 -1.15 -1.79
H 1.78 2.71 -3.38

19
product, 2.7 kcal/mol relative to the reactant
C 0.12 -0.87 3.97
C -0.79 -0.95 3.03
C -1.71 -1.09 2.10
N -1.50 -0.99 0.72
C -0.22 -0.43 0.31
C -0.05 -0.59 -1.17
N 0.18 0.44 -1.89
S 0.36 0.28 -3.54
S 3.20 1.59 -3.04
C 1.93 2.35 -3.67
O 0.68 1.87 -3.90
H 0.71 -1.73 4.26
H 0.31 0.06 4.49
H -2.72 -1.36 2.39
H -2.27 -0.53 0.26
H -0.09 0.62 0.58
H 0.56 -1.00 0.82
H -0.15 -1.60 -1.57
H 1.95 3.39 -3.99

Changing bonds at start, saddle and product (Å; atoms numbered as listed): C6-S9 1.81, 2.25, 4.34; S8-O11 3.24, 1.78, 1.66